Calculated reactions, lowest barriers found (gas phase, electronic energies; reactants and products apart; closed-shell steps only)

From CC(=O)NCN=C=N.CCO
* CCOC(=N)NCNC(C)=O, barrier 32.0 ± 0.8 kcal/mol   ΔE -29.3 ± 0.8 kcal/mol

From C[C@@H]1CNO[C@H]1O
* CC(C=O)CNO, barrier 42.9 ± 0.5 kcal/mol   ΔE 8.6 ± 0.5 kcal/mol
* CC(C=N)C(O)O, barrier 70.7 ± 2.1 kcal/mol   ΔE -29.8 ± 0.5 kcal/mol
* CC1=CONC1.O, barrier 71.9 ± 0.5 kcal/mol   ΔE 19.8 ± 0.5 kcal/mol

From C#[N+][O-].N=C=NCc1ccccc1
* N=C=NCC1=CC=C[C@@H]2ON=C[C@H]12, barrier 21.2 ± 1.0 kcal/mol   ΔE -12.4 ± 1.0 kcal/mol